Calculated reactions, lowest barriers found (electronic energies, gas phase; reactants and products apart; closed-shell steps only)

Start: CC(=O)CSO.CC1C=NO1
* CC1=CN(C(C)(O)CSO)O1, Ea = 148 ± 3 kJ/mol; ΔE -16 ± 3 kJ/mol

Start: C[C@@H]1N(O)CC(=N)[C@]1(C)F
* C[C@@H]1N([O-])CC(=[NH2+])[C@]1(C)F, Ea = 151 ± 3 kJ/mol; ΔE 148 ± 3 kJ/mol
* C=CN(O)C/C(N)=C(\C)F, Ea = 293 ± 3 kJ/mol; ΔE 82 ± 3 kJ/mol
* C[C@@H]1N=CC(=N)[C@]1(C)F.O, Ea = 302 ± 3 kJ/mol; ΔE -111 ± 3 kJ/mol
* CC1=NCC(=N)C1(C)F.O, Ea = 310 ± 3 kJ/mol; ΔE -113 ± 3 kJ/mol
* CC(=N)[C@](C)(F)[C@H](C)N=O, Ea = 433 ± 3 kJ/mol; ΔE 65 ± 3 kJ/mol
* CCC(C)(F)C(=N)CN=O, Ea = 437 ± 3 kJ/mol; ΔE 72 ± 3 kJ/mol

Start: COC(=O)N=C=O
* C=O.O=C=NC=O, Ea = 258 ± 2 kJ/mol; ΔE 128 ± 2 kJ/mol
* O=C1N=C(O)CO1, Ea = 366 ± 2 kJ/mol; ΔE -5 ± 2 kJ/mol
* O=C1COC(=O)N1, Ea = 398 ± 2 kJ/mol; ΔE -65 ± 2 kJ/mol

Start: CSCC#N.NC1(F)COC1
* CSCC(=N)NC1(F)COC1, Ea = 240 ± 3 kJ/mol; ΔE -59 ± 3 kJ/mol

Start: C[C@@H]1[C@@H](CN)CCN1C
* CC1[C-](CN)CC[NH+]1C, Ea = 308 ± 3 kJ/mol; ΔE 278 ± 3 kJ/mol
* CCN(C)C(C)/C=C/N, Ea = 405 ± 9 kJ/mol; ΔE 67 ± 3 kJ/mol
* C=N.CC1CCCN1C, Ea = 439 ± 3 kJ/mol; ΔE 95 ± 3 kJ/mol
* C[C@@H]1[C@@H](N)CCCN1C, Ea = 472 ± 3 kJ/mol; ΔE -16 ± 3 kJ/mol

Start: C/C(C#N)=C1\CCO[SiH]1N
* C[C@@]1(C#N)[C@H]2CCO[Si@]21N, Ea = 286 ± 3 kJ/mol; ΔE 72 ± 3 kJ/mol
* C/C(C#N)=C(\CC=O)[SiH2]N, Ea = 317 ± 3 kJ/mol; ΔE 166 ± 3 kJ/mol
* CC1=C2CCO[SiH]2NC1=N, Ea = 333 ± 3 kJ/mol; ΔE 22 ± 3 kJ/mol
* CC(=C=N)[C@@]12CCO[Si@@H]1N2, Ea = 352 ± 3 kJ/mol; ΔE 265 ± 3 kJ/mol

Start: O=NCC(F)(F)Cl
* C=C(F)F.O=NCl, Ea = 174 ± 2 kJ/mol; ΔE 87 ± 2 kJ/mol
* O=NC(F)(F)CCl, Ea = 217 ± 9 kJ/mol; ΔE 2 ± 2 kJ/mol
* [O-]/[NH+]=C/C(F)(F)Cl, Ea = 236 ± 2 kJ/mol; ΔE -9 ± 2 kJ/mol
* C=C(F)Cl.O=NF, Ea = 247 ± 2 kJ/mol; ΔE 132 ± 2 kJ/mol
* O/N=C/C(F)(F)Cl, Ea = 258 ± 2 kJ/mol; ΔE -56 ± 2 kJ/mol
* F.O=N/C=C(/F)Cl, Ea = 282 ± 2 kJ/mol; ΔE 78 ± 2 kJ/mol

Start: N[C@@H]1C=CNO[C@@H]1F
* N=C/C=C\N.O=CF, Ea = 102 ± 2 kJ/mol; ΔE -130 ± 2 kJ/mol
* N=C/C=C/N.O=CF, Ea = 114 ± 2 kJ/mol; ΔE -110 ± 2 kJ/mol
* N=C=C[C@@H](N)[C@H](O)F, Ea = 365 ± 2 kJ/mol; ΔE -89 ± 2 kJ/mol

Start: C/C(=C\ON)C(C)C(N)N
* C=C(CON)C(C)C(N)N, Ea = 308 ± 9 kJ/mol; ΔE 14 ± 3 kJ/mol
* CC(=C\N)/C(C)=C/ON.N, Ea = 313 ± 3 kJ/mol; ΔE 40 ± 3 kJ/mol
* C[C@@H]1[C@@H](C)[C@H](ON)N[C@@H]1N, Ea = 320 ± 3 kJ/mol; ΔE -71 ± 3 kJ/mol
* CC(=C=O)C(C)C(N)N.N, Ea = 321 ± 3 kJ/mol; ΔE -129 ± 3 kJ/mol

Start: C=C1CC(=O)C(=C=O)C1
* C=C1C=CC(=O)C1.[C-]#[O+], Ea = 321 ± 8 kJ/mol; ΔE -11 ± 2 kJ/mol
* C=C1COC#CC(=O)C1, Ea = 347 ± 2 kJ/mol; ΔE 265 ± 2 kJ/mol

Start: O=C(Br)[C@@]12OC[C@]1(F)S2
* [O-]/C(Br)=C1\OCC(F)=[S+]1, Ea = 139 ± 9 kJ/mol; ΔE 54 ± 9 kJ/mol
* O=C(Br)C(=O)C1(F)CS1, Ea = 189 ± 4 kJ/mol; ΔE -102 ± 3 kJ/mol
* O=C(Br)C(=S)C1(F)CO1, Ea = 193 ± 3 kJ/mol; ΔE -27 ± 3 kJ/mol
* O=C(Br)C1=C(F)SCO1, Ea = 195 ± 9 kJ/mol; ΔE -83 ± 3 kJ/mol
* O=C=C1OCC1(F)SBr, Ea = 196 ± 10 kJ/mol; ΔE 62 ± 3 kJ/mol
* O=C(Br)C1(S)OC=C1F, Ea = 279 ± 3 kJ/mol; ΔE 29 ± 3 kJ/mol

Start: CCC1N=CCC1=O
* C=C.O=C1C=NCC1, Ea = 239 ± 2 kJ/mol; ΔE 118 ± 2 kJ/mol
* C=C.OC1=CN=CC1, Ea = 259 ± 2 kJ/mol; ΔE 161 ± 2 kJ/mol
* C=C/N=C(\C=O)CC, Ea = 276 ± 2 kJ/mol; ΔE 101 ± 2 kJ/mol
* CC/C=N\C=C/C=O, Ea = 300 ± 2 kJ/mol; ΔE 91 ± 2 kJ/mol
* CCC1N=CC=C1O, Ea = 306 ± 2 kJ/mol; ΔE 24 ± 2 kJ/mol
* CC/C=N/C=C\C=O, Ea = 307 ± 2 kJ/mol; ΔE 77 ± 2 kJ/mol
* C/C=C/N=C\CC=O, Ea = 320 ± 2 kJ/mol; ΔE 103 ± 2 kJ/mol
* CCC1=C(O)CC=N1, Ea = 328 ± 2 kJ/mol; ΔE 35 ± 2 kJ/mol
* [C-]#[N+]C(CC)C(C)=O, Ea = 344 ± 2 kJ/mol; ΔE 71 ± 2 kJ/mol